Retro-[4+2] cycloaddition, calculated barrier and reaction energy (gas phase, no zero-point energy; products apart; closed-shell steps only; ±0.6 kcal/mol)

barrier, reaction energy in kcal/mol
Fn1occso1 | O=CC=S.O=NF | 1 | -43
CC1=C(Cl)CCC(N)C1 | C=C(C)C(=C)Cl.C=CN | 67 | 43
BC1ON=CC(=O)O1 | BC=O.O=C=CN=O | 55 | 51
S=C=C1NC2=C1SCNN2 | C=N.N=C1NC(=C=S)C1=S | 20 | -11
CC1CC=COC1=O | C=CC=O.CC=C=O | 68 | 46
BrC1=C=NCCN1 | C=C.N#CC(=N)Br | 25 | -18
CC1=C2C(=N)CCC12 | C=C.CC1=CC1=C=N | 62 | 49
CC1CON=C(N)S1 | C=CC.NC(=S)N=O | 56 | 39
CC1=C=CCP(C)C1O | C#C/C(C)=C/O.C=PC | 36 | 25
O=C1CC=C(Cl)CO1 | C=CC(=C)Cl.O=C=O | 46 | -3